Partners for O=C=CCc1ccccc1: lowest computed barriers found (electronic energies, gas phase; relative to separate molecules; ±0.8 kcal/mol)

hydroxylamine: O=C(CCc1ccccc1)NO, barrier 39.4 kcal/mol, ΔE -41.6 kcal/mol
vinyl alcohol: O=CC/C(O)=C/Cc1ccccc1, barrier 11.1 kcal/mol, ΔE -28.3 kcal/mol
silane: O=CC([SiH3])Cc1ccccc1, barrier 31.1 kcal/mol, ΔE -31.2 kcal/mol
hydrogen cyanide: N=CC(=O)/C=C/c1ccccc1, barrier 37.7 kcal/mol, ΔE -16.6 kcal/mol
ozone: O=C1OOOC1Cc1ccccc1, barrier 4.9 kcal/mol, ΔE -72.8 kcal/mol
phosphine: O=CC(P)Cc1ccccc1, barrier 38.8 kcal/mol, ΔE -25.6 kcal/mol
methanol: COC(=O)CCc1ccccc1, barrier 34.7 kcal/mol, ΔE -43.3 kcal/mol
hydrogen chloride: O=C(Cl)CCc1ccccc1, barrier 16.6 kcal/mol, ΔE -29.9 kcal/mol